Computed activation energies (gas phase, no zero-point energy; relative to separate molecules; closed-shell steps only; ±0.8 kcal/mol)

COC(C=[CH2:4])=[CH2:3].C[Si](C)(C)[C:1]#[N:2] → COC1=C[CH2:4][N:2]=[C:1]([Si](C)(C)C)[CH2:3]1 ([4+2] cycloaddition): formed C1–C3, N2–C4; barrier 32.3 kcal/mol

COC(C=[CH2:4])=[CH2:3].C[Si](C)(C)[C:1]#[N:2] → COC1=C[CH2:4][C:1]([Si](C)(C)C)=[N:2][CH2:3]1 ([4+2] cycloaddition): formed C1–C4, N2–C3; barrier 36.2 kcal/mol

C=[CH:3][N:4](C)C.CC(C)(C)[C:1]#[N:2] → C=[CH:3]/[N:2]=[C:1](/C(C)(C)C)[N:4](C)C (two become one): broken C3–N4; formed C1–N4, N2–C3; barrier 66.3 kcal/mol

C=[CH:2]N(C)C.CC(C)(C)C#[N:1] → C=[C:2](N(C)C)[NH:1][C]C(C)(C)C (addition): broken C2–H3; formed N1–C2, N1–H3; barrier 96.6 kcal/mol